Computed reactions, easiest found (electronic energies, gas phase; relative to separate molecules; products apart, ions in contact; closed-shell steps only)

C[C@H](N)C[C@](C)(Br)C(O)=C=S

| product | reaction energy (kcal/mol) | barrier (kcal/mol) | kind |
|---|---|---|---|
| C/C(=C\C(C)[NH3+])C(O)=C=S.[Br-] | 8.2 ± 0.8 | 34.5 ± 0.8 | loss of bromide |
| CC(N)C/C(CBr)=C(\O)C=S | -14.2 ± 0.8 | 55.1 ± 2.1 |  |
| C[C@H]1C[C@](C)(Br)[C@@H](O)[C]SN1 | 26.7 ± 0.8 | 61.0 ± 0.8 |  |
| C/C(Br)=C\C(C)N.OC#CS | 46.8 ± 0.8 | 64.6 ± 0.8 |  |
| C[C@H]1C[C@](C)(Br)[C@H](O)[C]SN1 | 23.9 ± 0.8 | 66.1 ± 0.8 |  |

* * *

C[Si]1(C)NSC(S)O1

| product | reaction energy (kcal/mol) | barrier (kcal/mol) | kind |
|---|---|---|---|
| C[Si](C)(NS)OC=S | 4.2 ± 0.6 | 36.4 ± 0.6 |  |
| C[Si](C)(O)NSC=S | -7.4 ± 0.6 | 39.6 ± 0.6 |  |
| C[Si](C)(S)NSC=O | 4.3 ± 0.6 | 48.9 ± 0.6 |  |
| C[Si](C)(N)OC(=S)S | -16.3 ± 0.6 | 73.6 ± 0.6 |  |
| C[SiH](C)NSC(=O)S | 24.7 ± 0.6 | 80.8 ± 0.6 |  |
| CN[Si@]1(C)O[C@@H](S)S1 | -8.2 ± 0.6 | 83.1 ± 0.6 |  |

* * *

C#C/C(C)=C1\CNC1=C

| product | reaction energy (kcal/mol) | barrier (kcal/mol) | kind |
|---|---|---|---|
| C#CC(=C)C1=C(C)NC1 | 1.5 ± 0.6 | 40.8 ± 0.6 | [1,5] hydrogen shift |

* * *

COC(C)(OC)N1CC1

| product | reaction energy (kcal/mol) | barrier (kcal/mol) | kind |
|---|---|---|---|
| C=C(OC)N1CC1.CO | 24.2 ± 0.6 | 54.1 ± 0.7 | loss of methanol |
| COCC/N=C(/C)OC | -12.9 ± 0.6 | 61.5 ± 0.6 |  |
| CN1CC1.COC(C)=O | -8.2 ± 0.6 | 70.0 ± 0.6 |  |
| CC(=O)N1CC1.COC | 3.0 ± 0.6 | 74.1 ± 0.6 |  |

* * *

O=C1ONC1O.S=C(Br)C1CP1

| product | reaction energy (kcal/mol) | barrier (kcal/mol) | kind |
|---|---|---|---|
| O=C1S/C(Br)=C\CPONC1O | -28.8 ± 0.8 | 32.4 ± 0.8 |  |
| O=C1ON[C@H]1O[C@](S)(Br)[C@H]1CP1 | -6.7 ± 0.8 | 39.6 ± 0.9 | addition |
| O[C@H]1NO[C@H]1OP1C[C@H]1C(=S)Br | -12.4 ± 0.8 | 52.2 ± 0.8 | addition |
| O=C1C[C@H](C(=S)Br)PON[C@H]1O | -39.3 ± 0.9 | 59.2 ± 0.8 |  |

* * *

C=CC1(NC)CCN1

| product | reaction energy (kcal/mol) | barrier (kcal/mol) | kind |
|---|---|---|---|
| C=C/C(CCN)=N\C | -13.4 ± 0.6 | 50.7 ± 2.1 |  |
| C=CC(=C)NC.C=N | 10.2 ± 0.6 | 65.1 ± 2.1 | retro-[2+2] cycloaddition |
| CN[C@]12CCN1[C@@H]2C | 6.5 ± 0.6 | 73.5 ± 2.1 |  |

* * *

FC/C=C/C=[O+]/[B-](F)(F)F

| product | reaction energy (kcal/mol) | barrier (kcal/mol) | kind |
|---|---|---|---|
| FC/C=C/C(F)OB(F)F | 9.9 ± 0.7 | 31.2 ± 0.7 | [1,3] shift of a group |
| F[C@H]1C[C@@H]1/C=[O+]/[B-](F)(F)F | 7.8 ± 0.7 | 73.3 ± 2.1 |  |
| C=C=C/C=[O+]/[B-](F)(F)F.F | 22.1 ± 0.7 | 79.1 ± 0.7 | loss of hydrogen fluoride |
| FCC=C=C[OH+][B-](F)(F)F | 30.6 ± 0.7 | 80.6 ± 0.8 | [1,3] hydrogen shift |
| FB(F)F.OC=C=CCF | 37.3 ± 0.7 | 80.6 ± 0.8 |  |

* * *

CPC(N)N=O.N#CCOC=O

| product | reaction energy (kcal/mol) | barrier (kcal/mol) | kind |
|---|---|---|---|
| CP/C(N)=N\OC(=N)COC=O | -33.2 ± 0.8 | 32.2 ± 0.9 | addition |

* * *

NC1(N)C=C(Cl)C1

| product | reaction energy (kcal/mol) | barrier (kcal/mol) | kind |
|---|---|---|---|
| C=C(Cl)C=C(N)N | -15.6 ± 0.5 | 27.9 ± 0.5 | ring opening |
| N.N=C1C=C(Cl)C1 | 12.2 ± 0.5 | 58.9 ± 0.5 | loss of ammonia |
| NC1=CC(N)(Cl)C1 | -7.1 ± 0.5 | 71.1 ± 0.5 | [1,3] shift of a group |

* * *

C=NC(C)(O)CO

| product | reaction energy (kcal/mol) | barrier (kcal/mol) | kind |
|---|---|---|---|
| C/N=C(/C)O.C=O | 14.0 ± 0.5 | 49.6 ± 0.5 | loss of formaldehyde |
| C=N.CC(=O)CO | 13.9 ± 0.5 | 51.6 ± 0.5 |  |
| CC1(O)COCN1 | -5.9 ± 0.5 | 60.3 ± 0.5 |  |
| C=NCC(C)=O.O | 7.5 ± 0.5 | 75.0 ± 0.5 | loss of water |
| C.C=NC(=O)CO | 9.2 ± 0.5 | 86.0 ± 0.5 | loss of methane |

* * *

CC/C=C/C(CF)C(=O)[SiH3]

| product | reaction energy (kcal/mol) | barrier (kcal/mol) | kind |
|---|---|---|---|
| CC/C=C/C(=C\O[SiH3])CF | -21.3 ± 0.7 | 58.6 ± 0.7 |  |
| C=C(/C=C/CC)C(=O)[SiH3].F | 9.2 ± 0.7 | 59.7 ± 0.7 | loss of hydrogen fluoride |
| CCC1CC(CF)=C([SiH3])O1 | -9.4 ± 0.7 | 61.0 ± 0.7 |  |
| CC[C@H]1C[C@H](CF)C(=O)[SiH2]1 | -20.2 ± 0.7 | 61.3 ± 2.1 |  |
| CC/C=C/C(CF)C(O)=[SiH2] | 27.2 ± 0.7 | 62.7 ± 0.7 | [1,3] hydrogen shift |
| CCC/C=C/CF.O=C=[SiH2] | 26.7 ± 0.7 | 65.0 ± 0.7 |  |
| C#CCC.O/C([SiH3])=C\CF | 40.2 ± 0.7 | 70.1 ± 0.7 |  |

* * *

CCC1C=CO1.O=C=C(F)NCl

| product | reaction energy (kcal/mol) | barrier (kcal/mol) | kind |
|---|---|---|---|
| CC[C@H]1C[C@H](C(=O)/C(F)=N/Cl)O1 | -56.7 ± 0.8 | 24.2 ± 0.9 | addition |